Isomers, calculated energies in kJ/mol (electronic energies, gas phase; best shapes found; from a machine-learned potential, ±3 kJ/mol)

CC1NC(=S)COC1=O < CC1N=C(S)COC1=O < CC1NC(S)=COC1=O < CC(C=O)NC(=S)C=O < C=CC(=O)OCC(=N)S < CC(=N)C(=O)OCC=S < CC(=C=O)NC(=S)CO < C[C@H]1N2C(=S)CO[C@]12O < C[C@H]1N2C(=S)CO[C@@]12O
0, 38, 56, 57, 82, 98, 148, 176, 179

CO[C@]1(C)C[C@H]1C(N)=O < CO[C@]1(C)C=C[C@]1(N)O < CO[C@H](C)C[C@@H]1OC1=N < CO[C@]1(C)C[C@@H]2O[C@@]21N
0, 113, 140, 166

CN(CC(=O)O)[N+](=O)[O-] < CO/[N+]([O-])=N/CC(=O)O < C/N=[N+](\[O-])OCC(=O)O < CN1CC(=O)O[N+]1([O-])O
0, 60, 61, 207

C=C(C=O)CC(C)C < CC(C)CC1=COC1 < C[C@H]1C[C@H]2CO[C@@H]2C1
0, 122, 151